Calculated reactions (gas phase, no zero-point energy; ±3 kJ/mol)

CCCN1C(COC)[S:2][CH2:1]1>>CCC[N+](C(COC)[S-:2])=[CH2:1]
broken C1-S2
barrier 135 kJ/mol

CCCN1C[S:1][CH:2]1COC>>CCC/[N+](C[S-:1])=[CH:2]/COC
broken S1-C2
barrier 137 kJ/mol

* * *

C[N:1]1CN=C[C:2]1(C)[OH:3]>>C[NH:1]C/N=C\[C:2](C)=[O:3]
broken N1-C2, O3-H4; formed N1-H4
barrier 153 kJ/mol

CN1[CH2:1]N=C[C:2]1(C)[OH:3]>>Cn1[cH:1]nc[c:2]1C.[OH2:3]
broken C1-H4, C2-O3; formed O3-H4
barrier 193 kJ/mol

CN1CN=C[C:1]1([CH3:2])[OH:3]>>CN1CN=C[C:1]1=[CH2:2].[OH2:3]
broken C1-O3, C2-H4; formed O3-H4
barrier 198 kJ/mol

CN1[CH2:1]N=C[C:2]1(O)[CH3:3]>>Cn1[cH:1]nc[c:2]1O.[CH4:3]
broken C1-H4, C2-C3; formed C3-H4
barrier 280 kJ/mol

CN1CN=C[C:1]1([CH3:2])[OH:3]>>CN1CN=C[C:1]1=[O:3].[CH4:2]
broken C1-C2, O3-H4; formed C2-H4
barrier 289 kJ/mol

* * *

C/C=[N:1]/[O:2][C:3](C)(OC)[OH:4]>>C/C=[NH+:1]/[O-:2].CO[C:3](C)=[O:4]
broken O2-C3, O4-H5; formed N1-H5
barrier 72 kJ/mol

C/C=N/O[C:1](C)([OH:2])[O:3]C>>C/C=N/O[C:1](C)=[O:2].C[OH:3]
broken C1-O3, O2-H4; formed O3-H4
barrier 177 kJ/mol

CO[C:3](C)([O:2]/N=[CH:1]/C)[OH:4]>>CO[C:3](C)=[O:4].C[CH2:1]N=[O:2]
broken O2-C3, O4-H5; formed C1-H5
barrier 202 kJ/mol

COC(C)(O)[O:3]/[N:2]=[CH:1]/C>>COC(C)(O)[OH:3].C[C:1]#[N:2]
broken C1-H4, N2-O3; formed O3-H4
barrier 243 kJ/mol

C/C=N/[O:1][C:2](C)(O)[O:3][CH3:4]>>C/C=N/[O:1][CH3:4].C[C:2](O)=[O:3]
broken O1-C2, O3-C4; formed O1-C4
barrier 320 kJ/mol